Calculated reaction energies (gas phase, no zero-point energy; relative to separate molecules; products apart, ions in contact; closed-shell steps only; machine-learned potential, ±0.6 kcal/mol)

{"reactant": "C=NC(C)(O)/C=C/C(=C)C", "reactions_kcal_mol": [{"product": "C=C(C)/C=C/C(C)=O.C=N", "reaction_energy": 9}]}

---

{"reactant": "CN[C@@H]1OCS[C@H]1C", "reactions_kcal_mol": [{"product": "C=O.CN[C@@H]1S[C@H]1C", "reaction_energy": 28, "type": "loss of formaldehyde"}, {"product": "C=CC(NC)OCS", "reaction_energy": 24}, {"product": "C/C=C(\\NC)OCS", "reaction_energy": 18}, {"product": "CCSCO/C=N/C", "reaction_energy": 9}]}

---

{"reactant": "CC(N(C)C)N(N)C#N", "reactions_kcal_mol": [{"product": "CN(C)C1CN[C]N1N", "reaction_energy": 16}, {"product": "CC(N(C)C)N1NC1=N", "reaction_energy": 21}]}

---

{"reactant": "C/C=C1\\NC1C.NC#CCNS", "reactions_kcal_mol": [{"product": "CC[C@@]1(C(=C=N)CNS)N[C@H]1C", "reaction_energy": -45, "type": "addition"}, {"product": "C=C[C@@]1(/C(N)=C/CNS)N[C@H]1C", "reaction_energy": -51, "type": "addition"}]}

---

{"reactant": "C[C@@H]1NSC=N[C@@]1(O)Cl", "reactions_kcal_mol": [{"product": "CC1NSC=NC1=O.Cl", "reaction_energy": 8, "type": "loss of hydrogen chloride"}, {"product": "CC1NSC=[NH+]C1=O.[Cl-]", "reaction_energy": 22, "type": "loss of chloride"}, {"product": "[C-]#[N+][C@@](O)(Cl)[C@H](C)NS", "reaction_energy": 33}]}

---

{"reactant": "C/C(=C/O)CCCN", "reactions_kcal_mol": [{"product": "CC1(CO)CCCN1", "reaction_energy": -13}, {"product": "C[C@@H]1CCCN[C@@H]1O", "reaction_energy": -19}, {"product": "C=N.CC/C(C)=C\\O", "reaction_energy": 21}]}